[R]CN=C=S with phosphine (addition): computed barriers for 10 substituents R (gas phase, electronic energies; relative to separate molecules; closed-shell steps only; lowest routes found; machine-learned potential)

R = 2-oxopropyl: CC(=O)CCN=C=S.P → CC(=O)CCNC(P)=S

R,barrier / kcal/mol,reaction energy / kcal/mol
mercapto,51.5 ± 0.4,-18.1 ± 0.4
propynyl,51.9 ± 0.6,-17.3 ± 0.6
silyl,52.1 ± 0.4,-13.7 ± 0.4
4-(trifluoromethyl)phenyl,52.1 ± 1.1,-16.3 ± 1.1
isopropyl,52.1 ± 0.6,-14.6 ± 0.6
fluoro,52.3 ± 0.4,-16.7 ± 0.4
hydroxy,52.9 ± 0.4,-18.9 ± 0.4
hydroxymethyl,53.8 ± 0.5,-15.2 ± 0.5
dihydroxyboryl,56.2 ± 0.6,-16.9 ± 0.6
2-oxopropyl,58.0 ± 0.7,-18.9 ± 0.6